Computed reactions, easiest found (gas phase, electronic energies; reactants and products apart; closed-shell steps only)

CC1(C)NOCC(=O)N1SN

| product | barrier (eV) | reaction energy (eV) | kind |
|---|---|---|---|
| CC1(C)N(SN)C(=O)C[NH+]1[O-] | 2.63 ± 0.09 | 0.55 ± 0.03 | [1,2] shift of a group |
| CC1(C)NOCC(=O)N1.N=S | 2.83 ± 0.03 | 1.50 ± 0.09 |  |
| CC(C)(N)N(SN)C(=O)C=O | 2.94 ± 0.09 | -1.22 ± 0.03 |  |
| CC1(C)NOC=C(O)N1SN | 2.99 ± 0.03 | 0.95 ± 0.03 | [1,3] hydrogen shift |
| CC1(C)NOCC2(O)NSN12 | 3.19 ± 0.03 | 1.34 ± 0.03 |  |
| CNC1(C)OCC(=O)N1SN | 3.33 ± 0.03 | -1.32 ± 0.03 |  |

* * *

C1=CCC=C1.C=NCN(C)C

| product | barrier (eV) | reaction energy (eV) | kind |
|---|---|---|---|
| CN(C)/C=N\CC1CC=CC1 | 1.21 ± 0.03 | -1.10 ± 0.03 | addition |
| CN(C)C/N=C\C1C=CCC1 | 2.79 ± 0.04 | -0.90 ± 0.03 | addition |
| CN(C)CNCC1C=C=CC1 | 3.13 ± 0.03 | 2.00 ± 0.09 | addition |

* * *

C=NC.C=[N+](C)[O-]

| product | barrier (eV) | reaction energy (eV) | kind |
|---|---|---|---|
| C=[N+](C)CN(C)[O-] | 0.90 ± 0.02 | 0.66 ± 0.09 | addition |
| C=NCCN(C)O | 1.86 ± 0.02 | -0.92 ± 0.02 | addition |

* * *

C=NCC#CC.NN

| product | barrier (eV) | reaction energy (eV) | kind |
|---|---|---|---|
| C#CC.C=NCNN | 3.90 ± 0.03 | 0.14 ± 0.02 |  |